Isomers by computed energy, kcal/mol (electronic energies, gas phase; best shapes found; machine-learned potential, ±0.6 kcal/mol)

isomer,energy
CC(C)C1C=CC(=O)N1,0
CC(C)C1=NC(=O)CC1,2
C=CC(N=C=O)C(C)C,16
CC(C)/C=C/COC#N,40
CC(C)[C@@H]1[C@@H]2CC(=O)N12,44
C=C/C(=N\[C]O)C(C)C,63

isomer,energy
N#C[C@@]1(CO)C[C@H]1CF,0
N=C1OC[C@@]12C[C@H]2CF,14
N=C=C(CO)C/C=C\F,22

isomer,energy
C=NCC(C)CC,0
C/C=C(\C)CNC,4
[CH2-][NH+]1CCC(C)C1,52

isomer,energy
CCC(SC)=C(C)C,0
CC/C(C)=C(/C)SC,0
CSC1(C(C)C)CC1,7

isomer,energy
O=C1CCC(c2ccccc2)=N1,0
C=CC(N=C=O)c1ccccc1,18
C=C/C(N=C=O)=C1/C=CC=CC1,39
N#COC/C=C/c1ccccc1,40
C=C/C=C1\C=CC=CC1OC#N,67

isomer,energy
N=C(Cl)C1=CCC1N,0
N/C(Cl)=C1\C=CC1N,8
N/C=C/C=C=C(N)Cl,9
N/C(Cl)=C1\C[C@@H]2N[C@H]12,19
NC1=CC=C1C(N)Cl,33